Computed reactions and their energies (gas phase, electronic energies; reactants and products apart; machine-learned potential, ±0.5 kcal/mol)

{"reactant": "CC(=N)S.Cl", "reactions_kcal_mol": [{"product": "CC(N)(S)Cl", "reaction_energy": -11, "type": "addition"}, {"product": "C.Cl.N=C=S", "reaction_energy": 3, "type": "loss of methane"}]}